Isomers, calculated energies in kcal/mol (gas phase, no zero-point energy; best shapes found; machine-learned potential, ±0.5 kcal/mol)

| isomer | energy |
|---|---|
| C=C/C(F)=C/CN | 0 |
| C=C/C(F)=C\CN | 1 |
| NCC1CC=C1F | 10 |
| F[C@]12CC[C@H]1CN2 | 10 |

| isomer | energy |
|---|---|
| CSCC=O | 0 |
| COCC=S | 22 |
| CSC1CO1 | 23 |
| C/[S+]=C/C[O-] | 64 |

| isomer | energy |
|---|---|
| CC1=NC=NSC1 | 0 |
| C=C1CSN=CN1 | 2 |
| C=C1CSNC=N1 | 9 |
| CC1(N=C=N)CS1 | 9 |
| CC1=CSNC=N1 | 10 |
| [C-]#[N+]SCC(C)=N | 28 |
| C1=NC2CS(=N1)C2 | 37 |
| CC1=N[C]NSC1 | 39 |

| isomer | energy |
|---|---|
| CNOCOC(S)(C#N)SC | 0 |
| CNOCO/N=C\C(=S)SC | 25 |
| CNOCON=C=C(S)SC | 49 |
| CNOCON=C=C([S-])[SH+]C | 81 |